Partners for O=CC1=CC(=O)NC1=O: lowest calculated barriers found (electronic energies, gas phase; relative to separate molecules; ±0.9 kcal/mol)

- methanethiol → CSC(O)C1=CC(=O)NC1=O (barrier 31.4 kcal/mol, reaction energy -17.6 kcal/mol)
- 1,3-butadiene → O=C[C@@]12CC=CC[C@@H]1C(=O)NC2=O (barrier 12.6 kcal/mol, reaction energy -46.9 kcal/mol)
- furan → O=C1NC(=O)C(c2ccco2)/C1=C\O (barrier 18.6 kcal/mol, reaction energy -28.2 kcal/mol)
- hydroxylamine → NOC(O)C1=CC(=O)NC1=O (barrier 34.4 kcal/mol, reaction energy -16.4 kcal/mol)
- acetic acid → CC(O)(O)OC1=NC(=O)C=C1C=O (barrier 25.6 kcal/mol, reaction energy 18.1 kcal/mol)
- hydrogen sulfide → O=C1NC(=O)C(S)/C1=C\O (barrier 17.0 kcal/mol, reaction energy -20.3 kcal/mol)